Computed reactions, easiest found (gas phase, electronic energies; reactants and products apart; machine-learned potential, ±0.05 eV)

# O=C=C=CC(=O)Cl.O=c1ooo[nH]cc1Cl

| product | reaction energy (eV) | barrier (eV) | kind |
|---|---|---|---|
| Cl.O=C=C=CC(=O)C1(Cl)C=NOOOC1=O | -0.01 | 1.68 |  |